Isomers, calculated energies in kJ/mol (gas phase, electronic energies; best shapes found; from a machine-learned potential)

| isomer | energy |
|---|---|
| N#CC#CCCCl | 0 |
| C=C=C(C#N)CCl | 7 ± 2 |
| N#C/C=C1\CC1Cl | 28 ± 2 |
| N=C=C=C1CC1Cl | 187 ± 2 |

---

| isomer | energy |
|---|---|
| C=C1CC=CCC1 | 0 |
| C=CC1CC(=C)C1 | 113 ± 1 |
| C#CCC(C)C=C | 143 ± 1 |
| C[C@@H]1CC2=C[C@H]1C2 | 360 ± 1 |
| CC1C=C2CC1C2 | 383 ± 8 |

---

| isomer | energy |
|---|---|
| C=C(S)/C=C\[SiH3] | 0 |
| [SiH3]C1CC(=S)C1 | 9 ± 2 |
| [SiH3]C1C=C(S)C1 | 30 ± 2 |
| S[C@@H]1C[C@H]2[SiH2][C@@H]12 | 73 ± 2 |

---

| isomer | energy |
|---|---|
| C=C/C=C\[SiH3] | 0 |
| [SiH3]C1C=CC1 | 48 ± 1 |
| C1C[C@H]2[SiH2][C@@H]12 | 82 ± 2 |